[1,4] hydrogen shift, calculated barrier (gas phase, electronic energies; closed-shell steps only)

(barrier; kJ/mol)
CC(=O)OC/C(=N/O)C(N)=O>>CC(=O)O/C=C(/[N-]O)C(=[NH2+])O  246 ± 3
C/C(=N/O)c1cccs1>>C/C(=N/[O-])C1C=CC=[S+]1  218 ± 3
CO/C=C1/CCO1>>C=[O+][CH-]C1CCO1  257 ± 1
OC1C=C(CCS)N1S>>OC1CC(CCS)=[N+]1[S-]  210 ± 3
O/N=C\COC(F)(F)F>>[OH2+][N-]/C=C/OC(F)(F)F  272 ± 3
CC/C(C)=C(/C)SNC>>CCC(C)C(C)=S=NC  315 ± 3
C=C(C)/C(OC)=C(/CC)OC>>C=[O+][C-](C(=C)C)C(CC)OC  253 ± 2
O/N=C(/CC(F)F)c1ccncc1>>O=[N+]=C(CC(F)F)C1C=C[N-]C=C1  253 ± 4
NC/C(N)=C(/O)F>>NC/C([NH3+])=C(/[O-])F  80 ± 2
C/C(CC#N)=N\O>>C=C(CC#N)[N-][OH2+]  272 ± 2
O=CN(O)C1N=N1>>O=CN([O-])C1N=[NH+]1  259 ± 9
CC([SiH3])=C=N[SiH3]>>CC([SiH3])C#[N+][SiH2-]  224 ± 2